Calculated relative energies of isomers, kcal/mol (gas phase, no zero-point energy; best shapes found)

CC(O)(F)C1(C)CC1 < CC[C@]1(C)O[C@@]1(C)F ≈ CC[C@]1(C)O[C@]1(C)F
0.0, 4.7 ± 0.6, 4.7 ± 0.6

---

C[C@@H](C=O)[C@H](C)O < CCC(O)CC=O < C[C@@H]1[C@@H](O)C[C@H]1O
0.0, 0.4 ± 0.3, 14.6 ± 0.3

---

CC(=N)/C(C)=C\N < C/C(N)=C(/C)C=N < C=C(N)/C(C)=C\N
0.0, 3.4 ± 0.5, 8.6 ± 0.5

---

CC1(CN)CCNO1 < NCC1CCNOC1 < C=C(CN)CCNO
0.0, 4.5 ± 0.6, 14.9 ± 0.6